Ring closure (ring of 5), calculated barrier and reaction energy (gas phase, electronic energies; machine-learned potential)

(barrier, reaction energy; eV)
CC#CCC(C)(N)[O-]>>CC1=[C-]CC(C)(N)O1  0.68 ± 0.02  +0.11 ± 0.03
N=C=N/C=N\N>>N=C1[N-]C=N[NH2+]1  0.44 ± 0.02  +0.01 ± 0.02
C=C(C)OC#CO>>CC1=[O+][C-]=C(O)C1  1.53 ± 0.01  +0.21 ± 0.01
C=C(C)CC(C)(N)[O-]>>C[C-]1COC(C)(N)C1  1.37 ± 0.02  +1.14 ± 0.02
CC/C=C/BCN>>CCC1C=[BH-]C[NH2+]1  1.30 ± 0.02  +0.62 ± 0.02
C#CCCC(C)(N)[O-]>>[CH-]=C1CCC(C)(N)O1  0.61 ± 0.02  +0.36 ± 0.03